Calculated reaction energies (electronic energies, gas phase; products apart; closed-shell steps only; machine-learned potential, ±0.5 kcal/mol)

product, reaction energy (kcal/mol)

Reactions of C#CCCOC[O+](C)[B-](F)(F)F
C#CCCOCOB(F)F.CF	21.9

Reactions of C=C=NC1=C=C(SO)CCO1
C=C=NC#CC(=C)SO.C=O	22.6

Reactions of C=C=C(CO)CS
C=S.CC#CCO	27.7
C=O.CC#CCS	19.3
C#CC(=C)CO.S	20.8
C=C(O)C(=C)CS	-18.3
CC1=C(CS)CO1	-3.5
C=C=CCS.C=O	20.9